Loss of ethane, calculated barrier and reaction energy (gas phase, no zero-point energy; products apart; closed-shell steps only; from a machine-learned potential)

(barrier, reaction energy; kcal/mol)
CCC(C)(C)/C(C)=C(/C)S>>CC.CC(=S)C(C)=C(C)C  58.4 ± 0.7  12.4 ± 0.7
CCC#C[C@@H](O)[C@H](S)CC>>CC.CCC#CC(O)C=S  79.0 ± 0.7  24.8 ± 0.7
C=C(OC)C(S)CC>>C=C(C=S)OC.CC  85.8 ± 0.6  21.0 ± 0.6
CCC(O)(Cl)P(F)NC>>CC.CNP(F)C(=O)Cl  89.8 ± 0.6  12.8 ± 0.6
CCC(=O)C(Br)N(C)C>>CC.CN(C)C(Br)=C=O  95.0 ± 0.6  42.8 ± 0.6
CC/C(O)=C/OC=O>>CC.O=C=COC=O  96.6 ± 0.3  28.3 ± 0.3
CCC1(NC)C=C(F)CCC1>>C/N=C1/C=C(F)CCC1.CC  101.3 ± 0.8  10.8 ± 0.8
CCC(=N)C(F)C=N>>CC.N#CC(F)C=N  104.2 ± 0.6  14.1 ± 0.6